Isomers, calculated energies in kcal/mol (gas phase, no zero-point energy; best shapes found; from a machine-learned potential)

O[C@@H]1CCN[Si@@]1(O)Br  0.0
CC[Si](Br)(C=O)NO  81.2 ± 0.6
ON[Si@@]1(Br)CC[C@H]1O  87.1 ± 0.6
CCC(O)/[Si](Br)=N/O  117.4 ± 0.6

C[C@@]1(O)SN[C@H](F)C[C@@H]1O  0.0
CC(=O)[C@@H](O)C[C@@H](F)NS  4.5 ± 0.7
C[C@@H](F)NS[C@@](C)(O)C=O  4.6 ± 0.7

CBC(CO)CN(C)C  0.0
C[BH2-]C(C=[N+](C)C)CO  14.8 ± 0.6
B[C@@H]([C@H](C)CO)N(C)C  15.3 ± 0.6

C=C(O)C(=C)CS  0.0
CC1=C(CS)CO1  14.8 ± 0.5
C=C=C(CO)CS  18.3 ± 0.5

N=C(F)CCC(=O)S  0.0
CC(C(=N)F)C(O)=S  3.6 ± 0.6
N/C(F)=C\CC(=O)S  8.0 ± 0.6
N=C(F)[C@@H]1C[C@@]1(O)S  26.8 ± 0.6

CC1=PNCCC1=O  0.0
C=C(C(C)=O)P1CN1  30.7 ± 0.6
C[C@@]12C[C@]1(O)N1CP12  52.3 ± 0.6
CC1(P2CN2)CC1=O  53.8 ± 0.6

CC(C=O)C(=O)S  0.0
C/C(C=O)=C(/O)S  1.2 ± 0.5
CC(C=O)C(O)=S  2.4 ± 0.5

C=C(C(C)=N)C(C)CC  0.0
CC(=N)C1(C)[C@@H](C)[C@@H]1C  6.0 ± 0.6
C=CC(C)/C(C)=C(/C)N  6.6 ± 0.6

CC(C#N)S(C)=O  0.0
CSC1=NOC1C  36.1 ± 0.5
C/C=C(/N=O)SC  44.5 ± 0.5
C/C=C(\[S-])[N+](C)=O  57.5 ± 2.1
C=[S+]/C(=C\C)[N-]O  79.2 ± 0.6

CC(=C=C=O)O[Si](N)(O)S  0.0
CC(=O)C#CO[Si](N)(O)S  12.3 ± 0.7
C=C(O)C#CO[Si](N)(O)S  24.2 ± 0.7